Loss of methylamine, calculated (gas phase, no zero-point energy; products apart; closed-shell steps only; machine-learned potential)

barrier, reaction energy in kcal/mol
CN[C@H](O)C1=CS[C@@H](C)[C@@H]1N → CN.C[C@@H]1SC=C(C=O)[C@H]1N: 42 ± 1, 12 ± 1
CNC(C)SPN → C=CSPN.CN: 73 ± 1, 23 ± 1
NCC(S)C1CC1 → CN.S=CC1CC1: 77 ± 1, 22 ± 1
COC(N)C(C)(C)ON → CC(C)(C=O)ON.CN: 75 ± 1, 10 ± 1
CC/C(C)=C(\O)NNC → C=C(CC)C(=N)O.CN: 43 ± 2, -16 ± 1
CCNC/N=C(/C)CN → C=C=NCNCC.CN: 107 ± 1, 31 ± 1